Addition, calculated (electronic energies, gas phase; relative to separate molecules; closed-shell steps only)

barrier, reaction energy in kJ/mol
C=C1SC1CBr.N#COCS>>N#COCSC[C@H]1S[C@H]1CBr  193 ± 9  -119 ± 3
C=CC(P)CBr.CC1CC=C1F>>C=C[C@H](P)[C@@H](Br)[C@@]1(F)CC[C@H]1C  368 ± 4  -117 ± 4
Cc1csn(C)oo1.O=c1[nH]cc(O)o1>>C[C@H]1OON(C)S[C@@H]1[C@H]1NC(=O)OC1=O  110 ± 4  -198 ± 4
OC(O)=CF.PC=C=C1NN1>>O=C(O)C(F)C1(/C=C/P)NN1  95 ± 3  -324 ± 3
C/N=C/CN=O.NCCC1=CN1>>CN(CCN=O)C1(CCN)C=N1  57 ± 4  -189 ± 4
C#C[C@@H]1[C@@H]2O[C@H]12.CC1N=C1CBr>>C[C@H]1/C(=C\Br)N1/C=C/[C@@H]1[C@@H]2O[C@H]12  145 ± 4  -136 ± 4